Calculated start, saddle point and product (gas phase, no zero-point energy; ±0.7 kcal/mol)

C/C=C1\C(CS)=NOC1N → C/C=C1/[C@@H](N)ON[C@@]12CS2

Start (Å)
C 2.46 -0.01 0.15
C 1.30 -0.50 -0.65
C -0.00 -0.20 -0.53
C -0.73 0.72 0.35
C -0.18 1.53 1.47
S -1.33 2.71 2.23
N -1.99 0.76 0.06
O -2.26 -0.07 -1.02
C -1.10 -0.85 -1.33
N -1.31 -2.20 -0.87
H 2.96 -0.85 0.63
H 3.20 0.46 -0.50
H 2.18 0.71 0.91
H 1.55 -1.21 -1.44
H 0.22 0.86 2.24
H 0.65 2.14 1.11
H -2.41 1.93 2.14
H -0.96 -0.75 -2.41
H -1.88 -2.72 -1.52
H -0.42 -2.68 -0.76

Saddle point (Å), 35.2 kcal/mol above the start
C 2.34 0.74 -0.37
C 1.23 -0.07 -0.95
C -0.00 -0.21 -0.46
C -0.60 0.41 0.72
C -0.06 1.04 1.95
S -0.87 2.67 2.09
N -1.88 0.34 0.57
O -2.33 -0.23 -0.59
C -1.14 -0.94 -1.13
N -1.19 -2.31 -0.77
H 2.92 0.16 0.36
H 3.03 1.05 -1.15
H 1.97 1.63 0.13
H 1.44 -0.57 -1.89
H -0.31 0.39 2.79
H 1.03 1.09 1.89
H -2.52 0.93 1.11
H -1.22 -0.76 -2.20
H -1.55 -2.92 -1.49
H -0.34 -2.66 -0.36

Product (Å), 14.6 kcal/mol from the start
C 2.36 0.72 -0.21
C 1.21 0.01 -0.85
C -0.05 -0.04 -0.42
C -0.68 0.54 0.80
C -0.03 0.88 2.07
S -0.53 2.36 1.14
N -1.97 -0.10 0.86
O -2.35 -0.23 -0.53
C -1.18 -0.74 -1.15
N -1.08 -2.17 -1.02
H 2.94 0.04 0.42
H 3.03 1.10 -0.97
H 2.02 1.55 0.40
H 1.42 -0.51 -1.78
H -0.60 0.68 2.96
H 1.04 0.72 2.16
H -2.66 0.54 1.24
H -1.27 -0.41 -2.18
H -1.50 -2.66 -1.79
H -0.13 -2.48 -0.89

Changing bonds at start, saddle and product (Å; atoms numbered as listed): S6–H17 1.34, 2.59, 2.81; C4–S6 2.80, 2.65, 1.87; N7–H17 2.42, 1.02, 1.01


CC/N=C1/CCCC1O → CC/N=C1\C=CCC1.O (loss of water)

Start (Å)
C 1.39 -0.81 -2.88
C 1.41 -0.03 -1.58
N 0.91 -0.87 -0.50
C 0.14 -0.37 0.38
C -0.48 -1.18 1.49
C -1.76 -0.41 1.80
C -1.33 1.05 1.66
C -0.37 1.07 0.47
O 0.66 2.02 0.72
H 1.80 -0.21 -3.69
H 1.97 -1.72 -2.78
H 0.37 -1.08 -3.14
H 0.83 0.89 -1.70
H 2.44 0.24 -1.34
H -0.61 -2.22 1.21
H 0.18 -1.14 2.36
H -2.53 -0.64 1.05
H -2.18 -0.63 2.78
H -0.75 1.35 2.54
H -2.15 1.75 1.55
H -0.91 1.33 -0.45
H 1.27 2.00 -0.01

Saddle point (Å), 68.9 kcal/mol above the start
C 1.26 -0.86 -3.12
C 1.17 -0.06 -1.83
N 0.70 -0.90 -0.75
C 0.00 -0.39 0.19
C -0.47 -1.18 1.39
C -1.69 -0.40 1.92
C -1.44 1.02 1.42
C -0.53 0.98 0.34
O 0.83 1.75 1.62
H 1.66 -0.25 -3.93
H 1.90 -1.73 -2.98
H 0.27 -1.21 -3.41
H 0.55 0.83 -1.99
H 2.17 0.29 -1.55
H -0.69 -2.21 1.12
H 0.33 -1.18 2.13
H -2.61 -0.79 1.49
H -1.77 -0.46 3.00
H -0.43 1.52 2.06
H -2.22 1.77 1.45
H -0.42 1.75 -0.40
H 1.72 2.09 1.80

Product (Å), 4.3 kcal/mol from the start
C 1.53 -0.78 -2.78
C 1.35 -0.04 -1.47
N 0.74 -0.92 -0.48
C -0.26 -0.53 0.19
C -0.93 -1.42 1.22
C -2.02 -0.55 1.88
C -1.94 0.75 1.13
C -0.98 0.76 0.19
O 1.68 2.50 0.91
H 2.03 -0.14 -3.51
H 2.13 -1.68 -2.63
H 0.56 -1.08 -3.19
H 0.77 0.88 -1.63
H 2.32 0.26 -1.08
H -1.35 -2.29 0.73
H -0.20 -1.78 1.94
H -3.02 -0.98 1.79
H -1.84 -0.39 2.95
H 0.99 1.89 1.18
H -2.60 1.59 1.34
H -0.77 1.59 -0.45
H 2.13 2.74 1.72

Bond lengths, start to saddle to product (Å; atoms in order): C7–H19 1.09, 1.30, 3.14; C8–O9 1.42, 2.03, 3.26; O9–H19 2.40, 1.35, 0.96